[1,4] hydrogen shift: 6 computed examples (electronic energies, gas phase; closed-shell steps only; machine-learned potential)

barrier, reaction energy in kJ/mol
CC/C=C(\NP)OCCl → CCC/C(=[NH+]/[PH-])OCCl: 238 ± 9, +68 ± 3
CC(C)=C(NN)C(O)O → CC(C)/C(=[NH+]/[NH-])C(O)O: 310 ± 3, +36 ± 3
NC#COC(F)Cl → N/C=[C-]/[O+]=C(\F)Cl: 228 ± 2, +170 ± 9
CC(N)/C(=C\SN)SN → C[C@H](N)[C@H](C=S=N)SN: 341 ± 3, +81 ± 3
F/C(SS)=C1\CO1 → FC(=S=S)C1CO1: 235 ± 9, -15 ± 2
N/C(=C\O[SiH3])C(N)S → N[C@@H](/C=[O+]/[SiH2-])[C@H](N)S: 307 ± 3, +222 ± 9